Calculated relative energies of isomers, kJ/mol (gas phase, electronic energies; best shapes found)

C[C@@H]1C=CC[C@H](O)C1 < C[C@H]1C[C@H]2CO[C@@H]1C2 < C[C@@H]1C=C[C@H](CO)C1 < C[C@H]1C[C@H]2CO[C@H]2C1
0, 6 ± 1, 25 ± 1, 62 ± 1

C[C@@H]1CCCO[C@]1(C)N < CC(=N)C(C)CCCO < C=CC[C@@H](C)[C@@](C)(N)O < C=C(N)C(C)CCCO < C=C(N)OCCCCC
0, 39 ± 3, 58 ± 3, 71 ± 3, 79 ± 3

NNC(S)(C=O)ON < NN[C@@]1(ON)S[C@@H]1O < N/[NH+]=C(\ON)C(O)[S-]
0, 20 ± 2, 64 ± 2

S=C(Cl)C1=CCNC1 < C=NCC(=C)C(=S)Cl < ClC1=C2CNCC2S1 < [S-]/C(Cl)=C1/CC=[NH+]C1 < [S-]/C(Cl)=C1\CC=[NH+]C1
0, 63 ± 2, 70 ± 2, 100 ± 2, 103 ± 2

BC1(CC)CCNC1=O < BC1=C(OCC)NCC1 < BC1CCN=C1OCC < B/C(=C/C)C(=N)OCC < [BH2-]=C1CCN=C1[OH+]CC
0, 78 ± 3, 86 ± 3, 108 ± 3, 273 ± 3

C/C(C=O)=P/C=C/O < CC1=CO/C(=C\O)P1 < C[C@@H]1[C@H]2O/C(=C\O)P12 < C[C@@]12CO[C@]1(C=O)P2 < CC1=C[OH+]/C(=C\O)[P-]1
0, 1 ± 2, 84 ± 2, 93 ± 2, 257 ± 2

CNc1ccc(C)[nH]1 < C/N=C1/C=CC(C)N1 < C=NC1=CCC(C)N1 < C=C/C=C\C(=N)NC < C[N-]C1=CCC(C)=[NH+]1 < C[N-]C1=CC=C(C)[NH2+]1 < CNC1=C=CC(C)N1
0, 24 ± 2, 74 ± 2, 82 ± 2, 176 ± 2, 199 ± 2, 202 ± 2

N#CO/C=N/C=O < N#CO[C@@H]1[C@@H]2ON12 < N#COC1[C]N1O
0, 343 ± 2, 422 ± 2

CC(C)=[NH2+] < C/C=[NH+]/C < CCC=[NH2+] < C/C=[NH+]\C < C=[NH+]CC < CC1C[NH2+]1
0, 43 ± 1, 47 ± 1, 50 ± 1, 80 ± 1, 104 ± 1

C=C1SCCC1(N)CC < C=C1S[C@@H](C)[C@]1(N)CC < C=C(SCC)C(=N)CC < C=CC(N)(CC)C(C)=S < CC[C@]12N[C@@]1(C)S[C@H]2C < C=C1S[C@@H](C)[C@]1([NH3+])[CH-]C
0, 51 ± 3, 53 ± 3, 78 ± 3, 95 ± 3, 367 ± 3